Computed barriers for different R in [R]NC(C)=O with hydrazine (addition) (gas phase, electronic energies; relative to separate molecules; closed-shell steps only; lowest routes found; ±2 kJ/mol)

R = allyl: C=CCNC(C)=O.NN → C=CCNC(C)(O)NN

barrier, reaction energy (kJ/mol)
- methoxy  133  -30
- formyl  141  -23
- H  148  -2
- allyl  160  5
- ethyl  167  5
- 2-oxopropyl  177  9